Calculated relative energies of isomers, kJ/mol (gas phase, electronic energies; best shapes found; from a machine-learned potential, ±1.2 kJ/mol)

CC1(C)CCC1=O < CC(C)CC=C=O < C=CC(O)=C(C)C < CC1(C)CC=C1O < C[C@@]12CC[C@]1(O)C2
0, 17, 32, 61, 104